Calculated reactions (electronic energies, gas phase; products apart; machine-learned potential, ±0.7 kcal/mol)

C[C:2](C(P)CN(C=N)[OH:3])=[CH2:1] → C[C:2]1([CH3:1])C(P)CN(C=N)[O:3]1 (rearrangement): broken O3–H4; formed C1–H4, C2–O3; Ea = 49.2 kcal/mol; ΔE -13.2 kcal/mol

C=C(C)C(P)C[N:1](C=N)[OH:2] → C=C(C)C(P)C[NH+:1](C=N)[O-:2] ([1,2] hydrogen shift): broken O2–H3; formed N1–H3; Ea = 56.8 kcal/mol; ΔE 21.0 kcal/mol

C=C(C)C(CN(O)[CH:2]=[NH:3])[PH2:1] → C=C(C)[C@@H]1CN(O)[C@H:2]([NH2:3])[PH:1]1 (rearrangement): broken P1–H4; formed P1–C2, N3–H4; Ea = 58.1 kcal/mol; ΔE -9.6 kcal/mol

C=C(C)C(P)[CH2:1][N:2](C=N)[OH:3] → C=C(C)C(P)/[CH:1]=[N:2]/C=N.[OH2:3] (loss of water): broken C1–H4, N2–O3; formed O3–H4; Ea = 67.1 kcal/mol; ΔE -21.7 kcal/mol